Computed reactions and their energies (gas phase, electronic energies; relative to separate molecules; products apart, ions in contact; closed-shell steps only; ±3 kJ/mol)

**CCC1(C)CNC1=O**
  C=C(C)CC.N=C=O   reaction energy 42 kJ/mol
  CCC1(C)CN=C1O   reaction energy 68 kJ/mol
  CCC1(C)CN1C=O   reaction energy 81 kJ/mol
  C=N[C@H]1O[C@@]1(C)CC   reaction energy 139 kJ/mol

**C/[N+](=C/CCl)CN**
  CN1C[NH2+]C1CCl   reaction energy 59 kJ/mol
  CN(C=[NH2+])CCCl   reaction energy -97 kJ/mol
  CN1C[NH2+]CC1Cl   reaction energy -27 kJ/mol
  C.[NH2+]=C/N=C\CCl   reaction energy 42 kJ/mol

**C[C@]1(S)N=C(N)CN[C@@H]1O**
  CC(S)(C=O)/N=C(/N)CN   reaction energy 44 kJ/mol
  CC1(S)C=NCC(N)=N1.O   reaction energy 37 kJ/mol
  C=C1N=C(N)CNC1O.S   reaction energy 76 kJ/mol
  C.NC1=CNC(O)C(S)=N1   reaction energy 93 kJ/mol
  C/C(S)=N/C(N)CNC=O   reaction energy -4 kJ/mol
  C/C(S)=N/C(N)C/N=C/O   reaction energy 50 kJ/mol
  C[C@]1([S-])NC(=[NH2+])CN[C@@H]1O   reaction energy 64 kJ/mol

**C=C(OC)O/C(=C\O)CCl**
  C=C(OC)OC(=C)C(O)Cl   reaction energy 4 kJ/mol
  COC(C)=O.OC=C=CCl   reaction energy 18 kJ/mol
  C=COC.O=CC(=O)CCl   reaction energy 34 kJ/mol
  CCC(=O)O/C(=C\O)CCl   reaction energy -154 kJ/mol
  C=C(OC)OC(C=O)CCl   reaction energy -21 kJ/mol
  C=C(O)OC.OC=C=CCl   reaction energy 127 kJ/mol

**NC(=O)CC1C=C1**
  N=C(O)CC1C=C1   reaction energy 42 kJ/mol
  C=C(N)OC1C=C1   reaction energy 114 kJ/mol
  N=C1C[C@H]2C[C@H]2O1   reaction energy -87 kJ/mol
  NC1=C[C@H]2C[C@H]2O1   reaction energy -46 kJ/mol
  N/C(O)=C\C1C=C1   reaction energy 94 kJ/mol
  CC1C=C1.N=C=O   reaction energy 66 kJ/mol

**C[C@H]1C(P)[C@@H]1C.F/C=C/C1CN1**
  C[C@H]1C(P[C@@H](F)C[C@H]2CN2)[C@@H]1C   reaction energy -117 kJ/mol

**CC[C@]1([C@H](O)F)OC[C@]1(C)F**
  CC[C@]1(C=O)OC[C@]1(C)F.F   reaction energy 52 kJ/mol
  CC[C@@]1([C@@](C)(F)CO)O[C@@H]1F   reaction energy 35 kJ/mol
  C=O.CC/C(=C(/C)F)C(O)F   reaction energy 69 kJ/mol
  CC/C(=C(/O)F)C(C)(F)CO   reaction energy -7 kJ/mol

**C=C(C#N)C(=C=C=O)CC**
  C=C=C=NC(=O)C#CCC   reaction energy 170 kJ/mol
  C/C(C#N)=C1/C(=C=O)C1C   reaction energy 36 kJ/mol
  C#CC#N.CCC#CC=O   reaction energy 189 kJ/mol
  [C-]#[N+]C(=O)C12CC1=C2CC   reaction energy 245 kJ/mol

**CC1CN=NC(=O)C1**
  C=CC.C=NN=C=O   reaction energy 101 kJ/mol
  CC1C=[NH+]N=C([O-])C1   reaction energy -8 kJ/mol
  CC12CC([O-])=N[NH+]1C2   reaction energy 88 kJ/mol
  CC(C=[N+]=[N-])CC=O   reaction energy 54 kJ/mol
  C=CC/N=N\C(=C)O   reaction energy 148 kJ/mol
  CC1C=C(O)N=NC1   reaction energy 24 kJ/mol
  CC1C=NN=C(O)C1   reaction energy -41 kJ/mol

**C=C(F)ONC.CC(O)N(C)N**
  CNO[C@](C)(F)NN(C)[C@@H](C)O   reaction energy -134 kJ/mol

**CC1=COC(Cl)=CC1(C)O**
  C#CC.C/C(O)=C\C(=O)Cl   reaction energy 118 kJ/mol
  C=C(Cl)O/C=C(/C)C(C)=O   reaction energy 57 kJ/mol
  C[C@]12C=C(Cl)OC[C@@]1(C)O2   reaction energy 60 kJ/mol
  C.Cc1coc(Cl)cc1=O   reaction energy -7 kJ/mol
  CC1=CO[C@H](Cl)[C@H]2O[C@@]12C   reaction energy 76 kJ/mol

**C=NC1(C)CC(=O)O1**
  C=NC(=C)C.O=C=O   reaction energy -30 kJ/mol
  C=C=O.C=NC(C)=O   reaction energy 109 kJ/mol